Isomers by computed energy, kcal/mol (gas phase, no zero-point energy; best shapes found; machine-learned potential, ±0.5 kcal/mol)

O=C1CCP(Br)C1  0.0
CCP(Br)C=C=O  17.4
CC/P=C\C(=O)Br  35.1
C/C=P(\Br)=C/C=O  55.6

---

COC(S)NC=S  0.0
COC(S)/N=C/S  10.6
CO[C@H]1N[C@H](S)S1  12.6
COC([S-])[NH2+]C=S  37.4